Loss of methanethiol, calculated barrier and reaction energy (gas phase, electronic energies; products apart; closed-shell steps only)

barrier, reaction energy in kcal/mol
COC(C)(NN(C)C)SC → CO/C(C)=N\N(C)C.CS: 38.9 ± 0.7, 11.5 ± 0.7
C=CC(=C)C(O)(CC)SC → C=CC(=C)C(=O)CC.CS: 44.8 ± 0.7, 12.6 ± 0.7
CSC(N)Cl → CS.N=CCl: 54.8 ± 0.4, 18.3 ± 0.3
C=C(CC)OC(N)(OC)SC → C=C(CC)OC(=N)OC.CS: 39.5 ± 0.8, 8.4 ± 0.8
CSP[C@@H](Br)[C@H](C)O → CC(O)C(=P)Br.CS: 71.1 ± 0.6, 37.7 ± 0.6
CSC1CC1(O)O → C=CC(=O)O.CS: 39.5 ± 0.5, -13.8 ± 0.5